Calculated relative energies of isomers, kJ/mol (gas phase, electronic energies; best shapes found)

| isomer | energy |
|---|---|
| CSC[Si@]1(C)OCC[C@H]1C | 0 |
| CSC[SiH](C)/C(C)=C\CO | 200 ± 3 |
| C=C(CCO)[SiH](C)CSC | 201 ± 3 |
| CSC[Si@H](C)[C@@]1(C)CCO1 | 240 ± 3 |

| isomer | energy |
|---|---|
| O=CC(O)(F)PO | 0 |
| O/P=C(\F)C(O)O | 27 ± 2 |
| OP[C@]1(F)O[C@H]1O | 67 ± 2 |

| isomer | energy |
|---|---|
| C=C/C=C(\C#N)C(=C)C | 0 |
| C=C1CC2=C(C)CC2=N1 | 122 ± 9 |
| C=C1CC(C(=C)C)=C=N1 | 269 ± 9 |

| isomer | energy |
|---|---|
| C=C=C(Cl)C1=C(C)OCB1 | 0 |
| C=C/C(Cl)=C1/BCOC1=C | 1 ± 3 |
| C#C/C(Cl)=C1\BCOC1C | 81 ± 3 |
| C=C1C(Cl)=C2BCOC12C | 82 ± 3 |
| C=C1[BH-]2C[O+]=C(C)C2=C1Cl | 132 ± 3 |
| C=C1OCBC12C(C)=C2Cl | 137 ± 3 |

| isomer | energy |
|---|---|
| C=C(C)/N=C/C | 0 |
| C=CN=C(C)C | 2 ± 2 |
| C=C=NC(C)C | 37 ± 2 |
| C#CNC(C)C | 102 ± 2 |

| isomer | energy |
|---|---|
| C=C(/C=C/C)C(F)=C=O | 0 |
| C=C=C(F)C1=CC(C)O1 | 108 ± 3 |
| C=C1C(F)=C2O[C@H](C)[C@@H]12 | 192 ± 3 |
| CC1=C(F)C2=C1C(C)O2 | 307 ± 3 |

| isomer | energy |
|---|---|
| C/C=C/[SiH](C)Cl | 0 |
| C=C[SiH](C)CCl | 152 ± 2 |
| C[C@H]1[C@H](Cl)[Si@@H]1C | 221 ± 2 |

| isomer | energy |
|---|---|
| CCCC(F)(F)O/N=C(/C)N | 0 |
| C[C@H]1CC(F)(F)ON[C@@]1(C)N | 13 ± 3 |
| CCCC(F)(F)ONC(C)=N | 51 ± 3 |
| C/C(N)=C(\C)CC(F)(F)ON | 67 ± 3 |
| C[C@H]1CC(F)(F)O[N-][C@@]1(C)[NH3+] | 232 ± 3 |

| isomer | energy |
|---|---|
| FC(=S)C1CC=CO1 | 0 |
| O=C/C=C\C=C(\F)S | 17 ± 2 |
| F[C@H]1S[C@@]12CC=CO2 | 19 ± 2 |
| F/C(S)=C1\CC=CO1 | 28 ± 2 |
| O=CC1C/C1=C(\F)S | 100 ± 2 |

| isomer | energy |
|---|---|
| CCC(=O)OBN | 0 |
| C/C=C(\O)OBN | 99 ± 2 |
| CC/C(O)=[O+]\[BH-]=N | 253 ± 2 |